[3,3] sigmatropic shift, calculated barrier and reaction energy (gas phase, electronic energies; closed-shell steps only; from a machine-learned potential, ±0.03 eV)

(barrier, reaction energy; eV)
- C#CC(N)CN=C → C=NCC=C=CN: 1.39, -0.05
- C=C(C=N)COC(=C)N → C=C(C=N)CCC(N)=O: 0.90, -1.63
- COC(C=N)OC#CS → CO/C=C/NC(S)=C=O: 0.81, -0.97
- COC1(C)CC=C=NC=N1 → C=CC1=NC1/N=C(/C)OC: 1.85, -0.03
- C=CCCC=[NH2+] → C=CC[NH2+]C=C: 1.65, 0.53
- C=C1OC=NCC1CC → C=NC1C/C(=C\CC)O1: 3.18, 1.13